[R]COC(=O)OC with ammonia (addition): calculated barriers for 15 substituents R (gas phase, electronic energies; relative to separate molecules; lowest routes found; ±0.7 kcal/mol)

R = methylthio: COC(=O)OCSC.N → COC(N)(O)OCSC

barrier, kcal/mol
COC(=O)OCF.N → COC(N)(O)OCF: 41
COC(=O)OCC(=O)O.N → COC(N)(O)OCC(=O)O: 41
COC(=O)OCC#N.N → COC(N)(O)OCC#N: 42
COC(=O)OCSC.N → COC(N)(O)OCSC: 43
COCOC(=O)OC.N → COCOC(N)(O)OC: 44
COC(=O)OCC=O.N → COC(N)(O)OCC=O: 45
COC(=O)OCB(O)O.N → COC(N)(O)OCB(O)O: 47
CCOC(=O)OC.N → CCOC(N)(O)OC: 47
C=C(C)COC(=O)OC.N → C=C(C)COC(N)(O)OC: 48
COC(=O)OC[Si](C)(C)C.N → COC(N)(O)OC[Si](C)(C)C: 48
COC(=O)OCc1ccc(F)cc1.N → COC(N)(O)OCc1ccc(F)cc1: 48
COC(=O)OCCC(=O)O.N → COC(N)(O)OCCC(=O)O: 48
COC(=O)OCc1cccs1.N → COC(N)(O)OCc1cccs1: 48
COC(=O)OCC1CC1.N → COC(N)(O)OCC1CC1: 49
COC(=O)COC(=O)OC.N → COC(=O)COC(N)(O)OC: 49